Lowest calculated barriers found (gas phase, no zero-point energy; products apart; closed-shell steps only)

reaction, barrier, reaction energy (kcal/mol)
CC[C@@H]1NC(=O)[C@H]1c1ccc(C#N)cc1 >> CCC(Cc1ccc(C#N)cc1)N=C=O  95.2 ± 1.1  -8.1 ± 1.1
CC[C@@H]1NC(=O)[C@H]1c1ccc(C#N)cc1 >> CC[C@H]1[C@H](c2ccc(C#N)cc2)N1C=O  97.3 ± 2.3  +21.8 ± 1.1
CC[C@@H]1NC(=O)[C@H]1c1ccc(C#N)cc1 >> CCC(=N)C(C=O)c1ccc(C#N)cc1  103.6 ± 1.1  +11.6 ± 1.1
CC1(OCN)CC1 >> C=N.CC1(O)CC1  56.3 ± 0.5  +18.4 ± 0.5
CC1(OCN)CC1 >> C/C=C(\C)OCN  69.0 ± 0.5  -7.9 ± 0.5
CC1(OCN)CC1 >> C=C1CC1.NCO  77.6 ± 0.5  +28.8 ± 0.5
CC1(OCN)CC1 >> CC1=CC1.NCO  81.8 ± 0.5  +40.3 ± 0.5
CC1=C2C(=CC2S)CO1 >> CC1=C=C(/C=C/S)CO1  34.7 ± 0.7  +13.2 ± 0.6
CC1=C2C(=CC2S)CO1 >> C[C@@]12OCC3=C1[C@H](C3)S2  39.5 ± 0.6  +12.4 ± 0.7
CC1=C2C(=CC2S)CO1 >> CC1=C/C(=C\C=S)CO1  46.0 ± 0.6  -40.1 ± 0.6
CC1=C2C(=CC2S)CO1 >> C[C@@H]1OCC2=C1[C@@H]1S[C@H]21  51.2 ± 0.7  +9.1 ± 0.6
CC1=C2C(=CC2S)CO1 >> CC1(S)OCC2=C1C=C2  54.3 ± 0.7  +32.0 ± 0.6
CC1=CC=CC1(F)SCN >> CC1=C(F)C(SCN)C=C1  32.7 ± 0.7  -1.1 ± 0.7
CC1=CC=CC1(F)SCN >> CC1(SCN)C=CC=C1F  32.9 ± 0.7  +0.5 ± 0.7
CC1=CC=CC1(F)SCN >> CC1(F)C=CC=C1SCN  46.5 ± 0.7  0.0 ± 0.7
CC1=CC=CC1(F)SCN >> CC1=C(SCN)C(F)C=C1  46.8 ± 0.8  -1.2 ± 0.7
C=CC[C@@H]1NC(=O)[C@@H]1C=O >> C=CC/C=N/C(=O)/C=C\O  40.4 ± 0.7  -1.6 ± 0.7
C=CC[C@@H]1NC(=O)[C@@H]1C=O >> C=CC/C=C\C=O.N=C=O  46.8 ± 0.7  +8.0 ± 0.7
C=CC[C@@H]1NC(=O)[C@@H]1C=O >> C=CCC(/C=C\O)N=C=O  47.5 ± 0.7  -1.8 ± 0.7
C=CC[C@@H]1NC(=O)[C@@H]1C=O >> C=CCC=N.O=C=CC=O  54.5 ± 0.7  +28.1 ± 0.7
C=CC[C@@H]1NC(=O)[C@@H]1C=O >> C[C@H]1C[C@@H]2NC(=O)C2=CO1  66.1 ± 0.7  -2.5 ± 0.7
CSC(=S)C(C)OCN >> CS[C@@]1([S-])[NH2+]CO[C@@H]1C  15.9 ± 0.6  +14.3 ± 0.6
CSC(=S)C(C)OCN >> C=N.CSC(=S)C(C)O  50.8 ± 0.6  +14.2 ± 0.6
CSC(=S)C(C)OCN >> CS/C(S)=C(/C)OCN  57.1 ± 0.6  +8.6 ± 0.6